Easiest reactions found, calculated (gas phase, electronic energies; products apart, ions in contact; closed-shell steps only; ±0.6 kcal/mol)

product, barrier, reaction energy (kcal/mol)

C/N=C(\C=N)NCN
C=N/C(=C\N)NCN	48	10
CN/C(C=N)=N\CN	53	1
CN(CN)C(=N)C=N	61	1


CCC1=NNC=C(Cl)C1
C=C(Cl)C=N.CCC#N	41	6
CCC1=CC(Cl)=C[NH2+][N-]1	44	32
C/C=C1\CC(Cl)=CNN1	72	18
CC[C@@]12C[C@]1(Cl)CN=N2	74	17
CCC1=C[C@@H](Cl)[C@@H]2NN12	76	22
CCc1ccc[nH+]n1.[Cl-]	85	10